[3,3] sigmatropic shift, calculated (gas phase, electronic energies; from a machine-learned potential, ±0.6 kcal/mol)

barrier, reaction energy in kcal/mol
C#CC(C)OC(=C=O)OC → CC=C=CC(=O)C(=O)OC: 18.7, -60.2
C=CC(C)(C)N1CC1=S → CC(C)=CCSC1=NC1: 29.4, 0.3
C=C(COC=S)SC → C=C(CSC=O)SC: 30.7, -10.9
C#C[C@@H](S)[C@@H](C)C=C → C/C=C/CC=C=CS: 34.2, -3.5
C=CC(F)P/C=C/C → CC(C=P)C/C=C/F: 35.9, 1.7
C=CC(C)N(C)C(=C)C → C/C=C/CC/C(C)=N\C: 38.8, -11.0